Isomers by computed energy, kJ/mol (gas phase, electronic energies; best shapes found; machine-learned potential, ±2 kJ/mol)

Nc1ccc(-c2ncccn2)cc1  0
N=C1C=CC(c2ncccn2)=CC1  118
Nc1ccc(C2=NC=C[C]N2)cc1  179

C=CC(Cl)CC#CC  0
C=C=C(C)C/C=C\Cl  5
C=CC1(Cl)C/C1=C\C  32
CC1=C=C[C@@H](Cl)[C@H]1C  121

C=C1C=C(C)C(=C)C(C)([SiH3])N1  0
C=C1[C@]2(C)CC=C2N[C@]1(C)[SiH3]  135
C=C1[C@@]2(C)C=C(C2)N[C@]1(C)[SiH3]  276

CSC/C=C\C=S  0
CSC/C=C/C=S  1
CSCC1C=CS1  22

CN(CCN)C(=N)CCl  0
CN(CCN)/C(N)=C\Cl  36
C[NH+](CCN)/C([NH-])=C\Cl  170

C/P=C1/CCC(=O)C1  0
C/P=C1/CC=C(O)C1  44
C/P=C1\CC(=O)C1C  82
C=C/C(=C\C=O)PC  83
C=C(CC=C=O)PC  100
CP[C@@]12CC(=O)[C@@H]1C2  103
C/P=C1/CC1C(C)=O  114